Loss of methylamine, calculated barrier and reaction energy (gas phase, no zero-point energy; products apart, ions in contact; closed-shell steps only; machine-learned potential, ±3 kJ/mol)

barrier, reaction energy in kJ/mol
CC(=S)NC(CN)CC#N>>CC(=S)/N=C/CC#N.CN  485  +152
CCOC(CO)CB(N)CN>>CCOC(CO)CB=N.CN  352  +147
CN[C@@H](O)/C(O)=C(\F)[C@@H](C)F>>CC(F)/C(F)=C(\O)C=O.CN  136  +47
COC(N)([O-])/C=C/C(F)(F)F>>CN.O=C([O-])/C=C/C(F)(F)F  326  -119
CCC(NC)(NO)C(C)=N>>CC/C(=N/O)C(C)=N.CN  216  +27
N=CCC(O)(F)CN>>CN.N=CCC(=O)F  386  +57
CNC1(C)N=CCN1>>CC1=NCC=N1.CN  213  +33
CNS/C(C)=C(\C)N>>C=C(N)C(C)=S.CN  197  +42
CN[C@@H](O)/C(O)=C(\F)[C@@H](C)F>>CN.C[C@@H](F)[C@@H](F)C(=O)C=O  187  +49
CNC(C)(F)SCSC>>C=C(F)SCSC.CN  316  +115